Computed reactions, easiest found (electronic energies, gas phase; relative to separate molecules; ±3 kJ/mol)

{
  "reactant": "CC/C=C/O.c1c[nH]cn1",
  "reactions_kj_mol": [
    {
      "product": "CC[C@@H](C=O)[C@H]1CNC=N1",
      "barrier": 150,
      "reaction_energy": -46,
      "type": "addition"
    },
    {
      "product": "CC[C@@H](C=O)[C@H]1CN=CN1",
      "barrier": 155,
      "reaction_energy": -39,
      "type": "addition"
    },
    {
      "product": "CCC[C@@H](O)[C@@H]1C=NC=N1",
      "barrier": 179,
      "reaction_energy": -33,
      "type": "addition"
    },
    {
      "product": "C/C=C\\[C@@H](O)[C@H]1CN=CN1",
      "barrier": 204,
      "reaction_energy": -14,
      "type": "addition"
    }
  ]
}
{
  "reactant": "O/C=C\\Cc1ccccc1.c1c[nH]cn1",
  "reactions_kj_mol": [
    {
      "product": "O=C[C@@H](Cc1ccccc1)[C@H]1CN=CN1",
      "barrier": 158,
      "reaction_energy": -45,
      "type": "addition"
    }
  ]
}
{
  "reactant": "O/C=C/Br.c1c[nH]cn1",
  "reactions_kj_mol": [
    {
      "product": "O=C[C@@H](Br)[C@H]1CN=CN1",
      "barrier": 138,
      "reaction_energy": -59,
      "type": "addition"
    },
    {
      "product": "OC(CBr)n1ccnc1",
      "barrier": 196,
      "reaction_energy": -101,
      "type": "addition"
    }
  ]
}
{
  "reactant": "O/C=C\\[SiH3].c1c[nH]cn1",
  "reactions_kj_mol": [
    {
      "product": "O=CC([SiH3])C1NC=CN1",
      "barrier": 94,
      "reaction_energy": 22,
      "type": "addition"
    },
    {
      "product": "O[C@@H]1[C@H]([SiH3])[C@H]2N=C[C@@H]1N2",
      "barrier": 127,
      "reaction_energy": -6,
      "type": "[4+2] cycloaddition"
    },
    {
      "product": "O[C@@H]1[C@H]([SiH3])[C@@H]2N=C[C@H]1N2",
      "barrier": 133,
      "reaction_energy": 2,
      "type": "[4+2] cycloaddition"
    },
    {
      "product": "O=C[C@@H]([SiH3])[C@@H]1CNC=N1",
      "barrier": 150,
      "reaction_energy": -33,
      "type": "addition"
    },
    {
      "product": "O=C[C@@H]([SiH3])[C@H]1CN=CN1",
      "barrier": 161,
      "reaction_energy": -40,
      "type": "addition"
    },
    {
      "product": "O[C@@H](C[SiH3])[C@@H]1C=NC=N1",
      "barrier": 177,
      "reaction_energy": -25,
      "type": "addition"
    },
    {
      "product": "[SiH3]/C=C\\OC1CN=CN1",
      "barrier": 207,
      "reaction_energy": 13,
      "type": "addition"
    }
  ]
}
{
  "reactant": "N#C/C=C/O.c1c[nH]cn1",
  "reactions_kj_mol": [
    {
      "product": "O/C=C/C1=N[C@@H]2N=C[C@H]1N2",
      "barrier": 168,
      "reaction_energy": 92,
      "type": "[4+2] cycloaddition"
    },
    {
      "product": "O[C@@H]1C=C=N[C@H]2NC=N[C@@H]12",
      "barrier": 192,
      "reaction_energy": 143,
      "type": "[4+2] cycloaddition"
    },
    {
      "product": "N#CCC(O)n1ccnc1",
      "barrier": 217,
      "reaction_energy": -75,
      "type": "addition"
    },
    {
      "product": "N=C(/C=C/O)n1ccnc1",
      "barrier": 250,
      "reaction_energy": -27,
      "type": "addition"
    },
    {
      "product": "OC=C=C=NC1CN=CN1",
      "barrier": 258,
      "reaction_energy": 150,
      "type": "addition"
    },
    {
      "product": "N=C=CC(O)c1ncc[nH]1",
      "barrier": 284,
      "reaction_energy": 7,
      "type": "addition"
    }
  ]
}
{
  "reactant": "O/C=C/c1ccc(Cl)cc1.c1c[nH]cn1",
  "reactions_kj_mol": [
    {
      "product": "O=C[C@@H](c1ccc(Cl)cc1)[C@@H]1CN=CN1",
      "barrier": 137,
      "reaction_energy": -43,
      "type": "addition"
    },
    {
      "product": "O/C=C/C1=C[C@@H]2C(Cl)=C[C@H]1[C@@H]1N=CN[C@@H]12",
      "barrier": 187,
      "reaction_energy": 63,
      "type": "[4+2] cycloaddition"
    }
  ]
}